Calculated start, saddle point and product (electronic energies, gas phase; machine-learned potential, ±0.6 kcal/mol)

C=C(C)N/C(C)=N/C → C#CC.CNC(C)=N

Start (Å)
C 2.2 -0.6 -0.4
C 1.4 -0.8 0.7
C 1.9 -1.4 1.9
N 0.1 -0.3 0.8
C -0.7 0.3 -0.2
C -2.1 0.6 0.3
N -0.3 0.6 -1.3
C -1.2 1.2 -2.2
H 3.2 -1.0 -0.3
H 1.9 -0.2 -1.3
H 2.9 -1.7 1.8
H 1.8 -0.7 2.8
H 1.3 -2.3 2.2
H -0.4 -0.5 1.6
H -2.9 0.2 -0.3
H -2.3 0.2 1.4
H -2.2 1.7 0.3
H -1.5 2.2 -1.8
H -2.1 0.7 -2.4
H -0.7 1.4 -3.2

Saddle point (Å), 61.0 kcal/mol above the start
C 2.2 -0.3 -0.5
C 1.8 -0.7 0.6
C 2.1 -1.3 2.0
N -0.1 -0.7 0.8
C -0.9 -0.0 -0.0
C -2.1 0.7 0.4
N -0.4 0.1 -1.3
C -1.0 1.0 -2.2
H 3.2 -0.2 -0.8
H 0.6 -0.1 -1.3
H 3.1 -1.5 2.1
H 1.7 -0.7 2.8
H 1.6 -2.3 2.1
H -0.5 -0.7 1.8
H -2.9 0.5 -0.3
H -2.4 0.4 1.4
H -2.0 1.8 0.4
H -1.0 2.1 -1.8
H -2.0 0.8 -2.5
H -0.4 1.0 -3.1

Product (Å), +28.1 kcal/mol from the start
C 2.9 -0.0 -1.3
C 2.8 -0.3 -0.1
C 2.7 -0.6 1.3
N -0.7 -1.1 1.4
C -1.3 -0.4 0.4
C -2.7 0.1 0.5
N -0.6 -0.1 -0.7
C -0.9 1.0 -1.5
H 3.0 0.2 -2.3
H 0.4 -0.3 -0.6
H 3.4 -1.4 1.6
H 2.9 0.2 1.9
H 1.7 -0.9 1.5
H -1.4 -1.3 2.1
H -3.2 -0.3 -0.4
H -3.2 -0.3 1.3
H -2.7 1.2 0.5
H -0.8 2.0 -1.0
H -1.9 1.0 -1.9
H -0.2 1.1 -2.4

Changing bonds at start, saddle and product (Å; atoms numbered as listed): C1-H10 1.07, 1.83, 2.59; C2-N4 1.40, 1.92, 3.93; N7-H10 2.27, 1.05, 1.01


CC[C@@H](C)C(=O)[C@H](O)F → CC[C@@H](C)[C@@]1(O)O[C@@H]1F

Start (Å)
C 1.3 1.5 -1.8
C 1.3 0.5 -0.7
C -0.0 0.2 -0.1
C -1.0 -0.4 -1.1
C 0.1 -0.6 1.1
O 1.0 -1.3 1.4
C -1.1 -0.7 2.1
O -0.7 -1.2 3.3
F -2.0 -1.6 1.5
H 0.7 1.3 -2.6
H 2.3 1.7 -2.1
H 1.0 2.5 -1.4
H 2.0 0.7 0.1
H 1.7 -0.5 -1.1
H -0.4 1.2 0.2
H -0.7 -1.3 -1.4
H -1.1 0.3 -2.0
H -2.0 -0.5 -0.7
H -1.6 0.3 2.2
H 0.1 -1.7 3.2

Saddle point (Å), 42.9 kcal/mol above the start
C 1.5 1.6 -1.5
C 1.4 0.4 -0.5
C -0.1 0.2 -0.1
C -1.0 -0.3 -1.2
C -0.2 -0.7 1.1
O 0.7 -1.6 1.2
C -1.3 -0.7 2.1
O -0.6 -0.6 3.2
F -2.0 -1.9 2.0
H 0.9 1.4 -2.5
H 2.5 1.7 -1.8
H 1.1 2.5 -1.1
H 2.0 0.7 0.3
H 1.7 -0.5 -1.0
H -0.5 1.2 0.3
H -0.6 -1.2 -1.6
H -1.1 0.5 -2.0
H -2.0 -0.5 -0.8
H -2.0 0.1 1.9
H 0.5 -2.0 2.1

Product (Å), +18.2 kcal/mol from the start
C 1.5 1.7 -1.2
C 1.3 0.5 -0.3
C -0.2 0.2 -0.1
C -0.9 -0.3 -1.4
C -0.3 -0.8 1.0
O 0.2 -2.0 0.7
C -1.4 -0.7 2.1
O -0.1 -0.2 2.4
F -1.7 -1.9 2.7
H 1.1 1.6 -2.2
H 2.6 2.0 -1.3
H 1.0 2.6 -0.8
H 1.8 0.7 0.7
H 1.8 -0.3 -0.7
H -0.7 1.1 0.2
H -0.4 -1.2 -1.7
H -0.8 0.4 -2.2
H -1.9 -0.6 -1.2
H -2.2 0.0 2.1
H -0.0 -2.6 1.4

Bond lengths, start to saddle to product (Å; atoms in order): O8-H20 0.97, 2.05, 2.54; C5-O8 2.39, 2.15, 1.46; O6-H20 2.05, 0.99, 0.96


C=C1C(=O)SC(O)=NP1C → C=C1C(=O)SC(=O)NP1C ([1,3] hydrogen shift)

Start (Å)
C -1.6 -0.8 1.8
C -0.9 -0.4 0.8
C -1.6 -0.0 -0.5
O -2.7 -0.6 -0.8
S -1.0 1.3 -1.5
C 0.5 1.8 -0.8
O 0.9 3.0 -1.3
N 1.2 1.3 0.1
P 0.9 -0.2 0.9
C 1.4 -1.4 -0.4
H -2.7 -0.9 1.7
H -1.2 -1.0 2.8
H 1.7 3.2 -1.0
H 2.5 -1.3 -0.5
H 1.2 -2.4 -0.1
H 0.9 -1.2 -1.3

Saddle point (Å), 32.6 kcal/mol above the start
C -1.6 -0.7 1.8
C -0.9 -0.3 0.7
C -1.6 -0.0 -0.5
O -2.6 -0.6 -0.8
S -1.1 1.3 -1.6
C 0.4 1.9 -0.9
O 0.9 3.0 -1.3
N 1.1 1.4 0.1
P 0.9 -0.1 0.9
C 1.4 -1.3 -0.4
H -2.6 -0.9 1.7
H -1.1 -0.9 2.7
H 1.7 2.5 -0.4
H 2.5 -1.2 -0.6
H 1.2 -2.3 -0.1
H 0.9 -1.1 -1.4

Product (Å), -12.5 kcal/mol from the start
C -1.5 -0.7 1.8
C -0.9 -0.3 0.8
C -1.6 -0.0 -0.5
O -2.7 -0.6 -0.8
S -1.0 1.2 -1.7
C 0.4 2.0 -1.0
O 0.7 3.0 -1.5
N 1.1 1.4 0.1
P 0.9 -0.1 0.8
C 1.4 -1.2 -0.6
H -2.6 -0.9 1.8
H -1.0 -0.9 2.8
H 1.8 2.0 0.4
H 2.5 -1.1 -0.7
H 1.2 -2.3 -0.2
H 0.9 -1.0 -1.5

Changing bonds at start, saddle and product (Å; atoms numbered as listed): O7-H13 0.97, 1.31, 2.41; N8-H13 2.27, 1.35, 1.01